Computed reactant, transition state and product (gas phase, electronic energies; machine-learned potential, ±0.02 eV)

CC(=N)OC(F)(F)F.[F-] → C=C([NH-])OC(F)(F)F.F (hydrogen transfer between molecules)

Reactant (Å):
C 0.298 -0.275 0.141
C -0.503 -0.828 1.238
N 1.096 -0.818 -0.678
O 0.052 1.105 0.013
C 0.591 1.798 -1.000
F 0.156 3.058 -0.879
F 1.924 1.850 -0.966
F 0.230 1.373 -2.204
H -1.551 -1.201 0.839
H -0.666 -0.079 2.010
H 0.005 -1.695 1.657
H 1.141 -1.805 -0.454
F -2.815 -1.782 0.418

Transition state (Å), 0.02 eV above it:
C 0.305 -0.286 0.153
C -0.483 -0.823 1.242
N 1.095 -0.821 -0.687
O 0.051 1.101 0.011
C 0.586 1.789 -1.000
F 0.150 3.054 -0.883
F 1.920 1.847 -0.974
F 0.224 1.368 -2.208
H -1.651 -1.241 0.803
H -0.671 -0.075 2.010
H 0.002 -1.705 1.661
H 1.158 -1.808 -0.459
F -2.733 -1.701 0.464

Product (Å), at -0.04 eV:
C 0.338 -0.292 0.177
C -0.406 -0.793 1.271
N 1.120 -0.817 -0.696
O 0.073 1.109 0.015
C 0.605 1.790 -0.991
F 0.170 3.061 -0.878
F 1.942 1.855 -0.975
F 0.242 1.377 -2.206
H -1.878 -1.317 0.722
H -0.678 -0.055 2.018
H -0.010 -1.720 1.676
H 1.212 -1.802 -0.465
F -2.775 -1.692 0.463

Changing bonds at start, saddle and product (Å; atoms numbered as listed): C2–H9 1.18, 1.32, 1.66; H9–F13 1.45, 1.22, 1.01


N#C[C@@H]1C[C@@]1(O)Cl → N=C=CCC(=O)Cl

Reactant (Å):
N -0.521 0.187 2.771
C -0.274 -0.201 1.710
C -0.011 -0.671 0.378
C 1.127 -0.046 -0.431
C -0.272 0.286 -0.763
O -0.674 1.562 -0.494
Cl -0.983 -0.424 -2.211
H -0.224 -1.714 0.204
H 1.692 0.736 0.053
H 1.666 -0.710 -1.086
H -1.594 1.549 -0.211

Transition state (Å), 1.45 eV above it:
N -0.886 0.716 1.976
C -0.387 -0.243 1.475
C 0.210 -0.937 0.476
C 1.056 -0.077 -0.450
C -0.242 0.501 -0.866
O -0.790 1.507 -0.344
Cl -1.068 -0.296 -2.195
H -0.136 -1.907 0.163
H 1.690 0.644 0.056
H 1.576 -0.644 -1.208
H -1.092 1.290 0.840

Product (Å), at -0.08 eV:
N -0.620 -0.013 2.727
C -0.408 -0.326 1.562
C -0.050 -0.733 0.366
C 0.826 0.104 -0.525
C 0.028 0.768 -1.622
O -0.132 1.927 -1.789
Cl -0.719 -0.425 -2.730
H -0.437 -1.675 0.006
H 1.312 0.899 0.036
H 1.585 -0.519 -0.995
H -1.454 0.546 2.884

Changing bonds at start, saddle and product (Å; atoms numbered as listed): C3–C5 1.51, 2.02, 2.49; O6–H11 0.96, 1.24, 5.05; N1–H11 3.45, 1.29, 1.02